Computed reactions, easiest found (gas phase, no zero-point energy; products apart, ions in contact; closed-shell steps only; machine-learned potential)

{
 "reactant": "C=C(O)N(C)/N=C(\\C)CBr",
 "reactions_kcal_mol": [
  {
   "product": "C=C=O.CN/N=C(\\C)CBr",
   "reaction_energy": 13.2,
   "barrier": 36.4,
   "error": 0.7,
   "type": "loss of ketene"
  },
  {
   "product": "CC(=O)N(C)/N=C(\\C)CBr",
   "reaction_energy": -22.9,
   "barrier": 46.1,
   "error": 0.7,
   "type": "[1,3] hydrogen shift"
  },
  {
   "product": "C=C(O)N(C)N/C(C)=C\\Br",
   "reaction_energy": 6.9,
   "barrier": 65.0,
   "error": 0.7,
   "type": "[1,3] hydrogen shift"
  }
 ]
}

---

{
 "reactant": "CC(C)(O)C(C)([OH2+])CO",
 "reactions_kcal_mol": [
  {
   "product": "C.CC(C)(O)C(=[OH+])CO",
   "reaction_energy": 15.0,
   "barrier": 62.3,
   "error": 0.4,
   "type": "loss of methane"
  },
  {
   "product": "CC(C)=O.CC([OH2+])CO",
   "reaction_energy": 11.7,
   "barrier": 85.0,
   "error": 0.4,
   "type": "loss of acetone"
  }
 ]
}

---

{
 "reactant": "N=C1SNC(=S)C1(N)O",
 "reactions_kcal_mol": [
  {
   "product": "N=C1SN=C(S)C1(N)O",
   "reaction_energy": 1.1,
   "barrier": 39.9,
   "error": 0.6,
   "type": "[1,3] hydrogen shift"
  },
  {
   "product": "N=C1SN[C@]2(S)O[C@]12N",
   "reaction_energy": 23.3,
   "barrier": 43.1,
   "error": 0.6
  },
  {
   "product": "N=C1SNC(=S)C1=N.O",
   "reaction_energy": 15.6,
   "barrier": 58.4,
   "error": 0.6,
   "type": "loss of water"
  },
  {
   "product": "N#CC(N)(O)C(=S)NS",
   "reaction_energy": 5.1,
   "barrier": 61.3,
   "error": 0.7
  },
  {
   "product": "N=C(O)C(=N)SN[C]S",
   "reaction_energy": 39.1,
   "barrier": 64.2,
   "error": 0.6
  }
 ]
}

---

{
 "reactant": "CC(=[NH2+])c1ccncc1",
 "reactions_kcal_mol": [
  {
   "product": "C.[NH+]#Cc1ccncc1",
   "reaction_energy": 41.5,
   "barrier": 94.0,
   "error": 0.6,
   "type": "loss of methane"
  },
  {
   "product": "CC(=N)c1cc[nH+]cc1",
   "reaction_energy": -5.1,
   "barrier": 94.1,
   "error": 0.7,
   "type": "hydrogen shift"
  }
 ]
}